Calculated relative energies of isomers, kJ/mol (gas phase, no zero-point energy; best shapes found; from a machine-learned potential, ±3 kJ/mol)

N=c1ccc(C(Cl)=C=O)no1 < NC1=C=CC(C(Cl)=C=O)=NO1 < NC#C/C=C(\N=O)C(Cl)=C=O
0, 160, 223